Lowest calculated barriers found (gas phase, electronic energies; reactants and products apart; closed-shell steps only)

COP/N=C/S.NC1=CCNO1
→ COPN(C=S)C1(N)CCNO1: barrier 7.7 ± 0.8 kcal/mol, energy change -32.7 ± 0.9 kcal/mol  (addition)

C=C1COC(C)N=N1
→ CC1=NN=C(C)OC1: barrier 56.0 ± 0.6 kcal/mol, energy change -19.8 ± 0.6 kcal/mol  ([1,5] hydrogen shift)
→ C=C/N=N\C(=C)CO: barrier 73.5 ± 0.6 kcal/mol, energy change +20.2 ± 0.6 kcal/mol
→ C[C@@]12CO[C@@H](C1)N=N2: barrier 94.0 ± 0.6 kcal/mol, energy change -13.1 ± 0.6 kcal/mol

CC/C(=C\O)ON/C=N/C
→ C/C=C1/ON[C@@H](NC)[C@H]1O: barrier 51.2 ± 0.7 kcal/mol, energy change -13.3 ± 0.7 kcal/mol

CC(C)=CSN
→ C=C(C)C=S.N: barrier 49.7 ± 0.4 kcal/mol, energy change +6.5 ± 0.4 kcal/mol  (loss of ammonia)
→ CC(C)(N)C=S: barrier 60.6 ± 2.0 kcal/mol, energy change -6.5 ± 0.4 kcal/mol  ([1,3] shift of a group)
→ CC(C)C=S=N: barrier 78.0 ± 0.4 kcal/mol, energy change +20.5 ± 0.4 kcal/mol  ([1,4] hydrogen shift)